Calculated reactions, lowest barriers found (gas phase, no zero-point energy; reactants and products apart; closed-shell steps only; ±2 kJ/mol)

Start: C=COCCC.NCC1NS1
* CCCOCCNCC1NS1, activation energy 254 kJ/mol, ΔE -44 kJ/mol
Start: CC(=O)CC1CC(=O)OC1=O
* CC1=C[C@H]2CC(=O)O[C@@]2(O)O1, activation energy 221 kJ/mol, ΔE +44 kJ/mol
* CC(=O)CC(=C=O)CC(=O)O, activation energy 272 kJ/mol, ΔE +112 kJ/mol
* CC(=O)CC(C=C=O)C(=O)O, activation energy 284 kJ/mol, ΔE +107 kJ/mol
* C/C(O)=C/C1CC(=O)OC1=O, activation energy 296 kJ/mol, ΔE +40 kJ/mol
* C=C1C[C@H]2CC(=O)O[C@]2(O)O1, activation energy 315 kJ/mol, ΔE +130 kJ/mol
* CC(=O)CC1C=C(O)OC1=O, activation energy 337 kJ/mol, ΔE +97 kJ/mol
Start: C/N=C1/NOCC1=O
* C=NC1=C(O)CON1, activation energy 175 kJ/mol, ΔE +48 kJ/mol
* C=O.CN=C=N.[C-]#[O+], activation energy 177 kJ/mol, ΔE -53 kJ/mol
* CNC1=NOCC1=O, activation energy 198 kJ/mol, ΔE -73 kJ/mol
* C/N=C1/[NH2+]OC=C1[O-], activation energy 273 kJ/mol, ΔE +180 kJ/mol
* C/N=c1/[nH]occ1O, activation energy 325 kJ/mol, ΔE +16 kJ/mol
Start: CCN([SiH3])/C=N/OC
* CC/N=C/N([SiH3])OC, activation energy 86 kJ/mol, ΔE +33 kJ/mol
* C=C.CON/C=N/[SiH3], activation energy 249 kJ/mol, ΔE +126 kJ/mol
Start: C/N=C/C=C(/N)CC=O
* CN/C=C\C(N)=C\C=O, activation energy 71 kJ/mol, ΔE -36 kJ/mol
* C/N=C/[C@H]1C(=N)C[C@@H]1O, activation energy 209 kJ/mol, ΔE +58 kJ/mol
* C=C(N)C=C=NC.C=O, activation energy 246 kJ/mol, ΔE +161 kJ/mol
* C/N=C/CC(=N)CC=O, activation energy 274 kJ/mol, ΔE +11 kJ/mol
* CNC=C=C(N)CC=O, activation energy 275 kJ/mol, ΔE +91 kJ/mol
Start: CC1(Br)C=C1.ClCC1=CNC1
* C[C@]1(Br)C[C@H]1[C@H]1NC/C1=C\Cl, activation energy 107 kJ/mol, ΔE -209 kJ/mol
Start: C=COC(C)(Cl)Cl
* C=COC(=C)Cl.Cl, activation energy 183 kJ/mol, ΔE +89 kJ/mol
* C=C(Cl)Cl.CC=O, activation energy 235 kJ/mol, ΔE +53 kJ/mol
* C=CCl.CC(=O)Cl, activation energy 272 kJ/mol, ΔE -7 kJ/mol
* C[C@]1(Cl)O[C@@H]1CCl, activation energy 298 kJ/mol, ΔE +11 kJ/mol
* C=C(Cl)Cl.C=CO, activation energy 310 kJ/mol, ΔE +92 kJ/mol
* CC1CC(Cl)(Cl)O1, activation energy 406 kJ/mol, ΔE -5 kJ/mol
Start: CC(C)C1CC(=O)OC1=O
* CC(C)C(C=C=O)C(=O)O, activation energy 280 kJ/mol, ΔE +106 kJ/mol
* CC(C)C(=C=O)CC(=O)O, activation energy 281 kJ/mol, ΔE +107 kJ/mol
* C=CC.O=C1CC=C(O)O1, activation energy 282 kJ/mol, ΔE +199 kJ/mol
* C[C@H]1C[C@]2(O)C[C@H]1C(=O)O2, activation energy 369 kJ/mol, ΔE +34 kJ/mol